Loss of hydrogen bromide, calculated (electronic energies, gas phase; products apart; closed-shell steps only)

barrier, reaction energy in kJ/mol
- C#CC[C@](C)(Br)[C@H](N)Cl → Br.C#CCC(=C)C(N)Cl: 226 ± 3, 101 ± 3
- C=C(C[C@H](C)O)[C@@H](C)Br → Br.C=CC(=C)CC(C)O: 215 ± 3, 86 ± 3
- C=C(Cl)C(Br)CC → Br.C=C(Cl)/C=C\C: 242 ± 9, 85 ± 2
- CN(O)C(=O)Br → Br.CN1OC1=O: 208 ± 2, 118 ± 2
- NC1(Br)CNO1 → Br.N=C1CNO1: 74 ± 2, 44 ± 2
- CC1(C)OCCC(Br)C1(C)C → Br.CC1(C)C=CCOC1(C)C: 249 ± 3, 86 ± 3